Loss of methane, calculated (electronic energies, gas phase; products apart; closed-shell steps only; ±0.03 eV)

reaction energy in eV
- C[C@H](S)[C@@](C)(N)CO → C.CC(N)(C=S)CO: 0.80
- CCC(CC)CC(C)=S → C.CCC1CCC(=S)C1: 0.12
- C[C@H]1O[C@@H](C)C(=O)[C@@](C)(O)O1 → C.C[C@@H]1OC(=O)C(=O)[C@H](C)O1: 0.31
- C/C=C/CCC(C)(N)S → C.C/C=C/CCC(N)=S: 0.06
- CNC(C)C(N)=C=O → C.C/N=C/C(N)=C=O: 0.39
- CC=C=C(O)C(C)C#CNN → C.C#CC(=O)C(C)C#CNN: 0.56